Calculated reactions and barriers (gas phase, no zero-point energy; relative to separate molecules; machine-learned potential)

C/[CH:3]=C/C(P)=[O:4].CP(C=N)[C:2]#[CH:1] → CP(C=N)[C:2]1=[CH:1][O:4]C(P)=C[CH:3]1C ([4+2] cycloaddition): formed C1–O4, C2–C3; Ea = 27 ± 1 kcal/mol   energy change -41 ± 1 kcal/mol

CP(C=N)[C:2]#[CH:1].O=C(P)/[CH:4]=C/[CH3:3] → CP(C=N)[C:2](=[CH2:1])[CH:4](C=[CH2:3])C(=O)P (addition): broken C3–H5; formed C1–H5, C2–C4; Ea = 35 ± 1 kcal/mol   energy change -29 ± 1 kcal/mol

C#CP(C)C=[NH:1].C/C=C/[C:2](P)=[O:3] → C#CP(C)/C=[N:1]\[C:2](P)(/C=C/C)[OH:3] (addition): broken N1–H4; formed N1–C2, H4–O3; Ea = 38 ± 1 kcal/mol   energy change -7 ± 1 kcal/mol

C#CP(C)C=[NH:1].C/[CH:2]=[CH:3]/C(=O)P → C#CP(C)/C=[N:1]\[CH:2](C)[CH2:3]C(=O)P (addition): broken N1–H4; formed N1–C2, H4–C3; Ea = 42 ± 1 kcal/mol   energy change -18 ± 1 kcal/mol

C/[CH:2]=C/C(P)=[O:3].CP(C#[CH:1])C=N → CP(C#[C:1][CH:2](C)/C=C(\P)[OH:3])C=N (addition): broken C1–H4; formed C1–C2, H4–O3; Ea = 69 ± 1 kcal/mol   energy change -15 ± 1 kcal/mol

CC(=N)[C:2](C)=[CH2:1].NC(N)=[C:3](O)[SH:4] → CC(=N)[C:2](C)([CH3:1])[C:3](O)(C(N)=[NH2+])[S-:4] (addition): broken S4–H5; formed C1–H5, C2–C3; Ea = 17 ± 1 kcal/mol   energy change -23 ± 1 kcal/mol

CC(=N)[C:2](C)=[CH2:1].N[C:3](N)=C(O)[SH:4] → CC(=N)[CH:2](C)[CH2:1][C:3](N)(N)C(O)=[S:4] (addition): broken S4–H5; formed C1–C3, C2–H5; Ea = 20 ± 1 kcal/mol   energy change -29 ± 1 kcal/mol

C=C(C)[C:1](C)=[NH:2].NC(N)=C(O)[SH:3] → C=C(C)[C:1](C)([NH2:2])[S:3]C(O)=C(N)N (addition): broken S3–H4; formed C1–S3, N2–H4; Ea = 20 ± 2 kcal/mol   energy change -17 ± 1 kcal/mol

C=C(C)[C:1](C)=[NH:2].N[C:3](N)=C(S)[OH:4] → C=C(C)[CH:1](C)[NH:2][C:3](N)(N)C(S)=[O:4] (addition): broken O4–H5; formed C1–H5, N2–C3; Ea = 31 ± 1 kcal/mol   energy change -22 ± 1 kcal/mol

C[C:4](CCF)=[CH2:3].FC(F)C1=[CH:1][NH:2]1 → C[C@H:4](CCF)[CH2:3][C@H:1]1C(C(F)F)=[N:2]1 (addition): broken N2–H5; formed C1–C3, H5–C4; Ea = 11 ± 1 kcal/mol   energy change -57 ± 1 kcal/mol

C[C:4](CCF)=[CH2:3].FC(F)[C:1]1=C[NH:2]1 → C[C:4](CCF)([C:1]1(C(F)F)C=[N:2]1)[CH3:3] (addition): broken N2–H5; formed C1–C4, H5–C3; Ea = 14 ± 1 kcal/mol   energy change -59 ± 1 kcal/mol

C=C(C)C[CH2:3]F.FC(F)C1=[CH:1][NH:2]1 → C=C(C)C[C@@H:3](F)[C@H:1]1[C-](C(F)F)[NH2+:2]1 (addition): broken C3–H4; formed C1–C3, N2–H4; Ea = 52 ± 1 kcal/mol   energy change -29 ± 1 kcal/mol